Isomers by computed energy, kJ/mol (gas phase, no zero-point energy; best shapes found; ±2 kJ/mol)

| isomer | energy |
|---|---|
| C1SN[C@H]2CN[C@@H]1C2 | 0 |
| C[C@]12C[C@H](CN1)NS2 | 2 |
| C1C[C@H]2NC[C@@H]1NS2 | 6 |
| CNC1CC=NSC1 | 28 |
| NSCC1CC=CN1 | 30 |
| CC1CN=CCSN1 | 37 |
| C=NC1CCNSC1 | 49 |
| [CH-]1SN[C@H]2C[NH2+][C@@H]1C2 | 223 |